Ring opening, calculated (gas phase, electronic energies; ±0.5 kcal/mol)

barrier, reaction energy in kcal/mol
O=C1NC1NCO → N=C([O-])/C=[NH+]/CO: 8, 1
C[C@H](Cl)S[C@]1(Cl)C(=S)N=C1O → CC(Cl)S/C(Cl)=C(/O)N=C=S: 25, -15
BrCC1C=CC1 → C=C/C=C/CBr: 34, -11
NC1(CS)CN1 → [CH2-]/[NH+]=C(/N)CS: 43, 26